Addition, calculated (electronic energies, gas phase; relative to separate molecules; closed-shell steps only)

(barrier, reaction energy; kcal/mol)
COC(=O)CCF.Cl | COC(O)(Cl)CCF | 22.5 ± 0.6 | +5.2 ± 0.6
CC(=O)OCc1ccco1.NO | CC(O)(ON)OCc1ccco1 | 38.4 ± 0.8 | -0.1 ± 0.8
C1=NCONC1.O=CC1OC1=O | O=C[C@H]1O[C@H]1O[C@@H]1CNOC=N1 | 41.1 ± 0.9 | -14.5 ± 0.8
CC#CCC(=O)OC.CO | C/C=C(\CC(=O)OC)OC | 48.9 ± 0.4 | -31.2 ± 0.4
C=CCC(=O)OC.C=P | C=CCC(O)(OC)P=C | 51.6 ± 0.6 | +6.0 ± 0.6
CC(=O)OC[SiH3].P | CC(OP)OC[SiH3] | 68.0 ± 0.5 | -0.7 ± 0.5